Computed reactions, easiest found (gas phase, electronic energies; products apart)

{
  "reactant": "CP(C(=O)F)C1(Br)CO1",
  "reactions_ev": [
    {
      "product": "CP1C(=O)COC1(F)Br",
      "barrier": 1.65,
      "reaction_energy": -0.48,
      "error": 0.03
    },
    {
      "product": "CP(F)C1(Br)CO1.[C-]#[O+]",
      "barrier": 1.76,
      "reaction_energy": -0.39,
      "error": 0.03,
      "type": "loss of carbon monoxide"
    },
    {
      "product": "CP(C(=O)F)C(=O)CBr",
      "barrier": 1.91,
      "reaction_energy": -1.03,
      "error": 0.03
    },
    {
      "product": "CP(C(=O)F)C(Br)C=O",
      "barrier": 2.47,
      "reaction_energy": -0.98,
      "error": 0.09
    }
  ]
}

{
  "reactant": "NC(=C=O)/N=N\\O",
  "reactions_ev": [
    {
      "product": "N#[N+]/C(N)=C(/[O-])O",
      "barrier": 0.22,
      "reaction_energy": -2.15,
      "error": 0.02,
      "type": "[1,4] shift of a group"
    },
    {
      "product": "N#N.N=C=C=O.O",
      "barrier": 1.35,
      "reaction_energy": -1.4,
      "error": 0.03
    },
    {
      "product": "N/C(C=O)=N/N=O",
      "barrier": 1.37,
      "reaction_energy": -0.35,
      "error": 0.02,
      "type": "[1,5] hydrogen shift"
    }
  ]
}

{
  "reactant": "CSN1C(F)=NC=CC1N",
  "reactions_ev": [
    {
      "product": "CS/N=C(F)/N=C\\C=C\\N",
      "barrier": 1.15,
      "reaction_energy": 0.48,
      "error": 0.03,
      "type": "ring opening"
    },
    {
      "product": "CS/N=C(F)/N=C\\C=C/N",
      "barrier": 1.45,
      "reaction_energy": 0.52,
      "error": 0.03,
      "type": "ring opening"
    },
    {
      "product": "CS[C@@H]1C=NC(F)=N[C@H]1N",
      "barrier": 2.09,
      "reaction_energy": -0.16,
      "error": 0.03,
      "type": "[1,5] shift of a group"
    },
    {
      "product": "CSN1C=CC=NC1(N)F",
      "barrier": 2.48,
      "reaction_energy": -0.28,
      "error": 0.03,
      "type": "[1,5] shift of a group"
    },
    {
      "product": "CSN1C(N)=CC=NC1F",
      "barrier": 2.49,
      "reaction_energy": -0.32,
      "error": 0.03,
      "type": "[1,5] hydrogen shift"
    }
  ]
}